Computed reactions and their energies (electronic energies, gas phase; products apart; closed-shell steps only)

{"reactant": "C#CC(C)C#C", "reactions_kcal_mol": [{"product": "C#CC1(C)C=C1", "reaction_energy": 15.9, "error": 0.2}, {"product": "C#CC=C=CC", "reaction_energy": -5.2, "error": 0.3, "type": "[1,3] shift of a group"}, {"product": "C#CC1CC1=C", "reaction_energy": 2.7, "error": 0.2}]}

* * *

{"reactant": "C/C(P)=C(\\C)C(Br)CO", "reactions_kcal_mol": [{"product": "Br.CC(=P)/C(C)=C/CO", "reaction_energy": 18.7, "error": 0.7, "type": "loss of hydrogen bromide"}, {"product": "CC(=P)[C@H](C)[C@H](Br)CO", "reaction_energy": 0.7, "error": 0.6, "type": "[1,3] hydrogen shift"}, {"product": "CC(=P)/C(C)=C/Br.CO", "reaction_energy": 23.7, "error": 0.6, "type": "loss of methanol"}, {"product": "C[C@H]1[C@H](Br)CO[C@@]1(C)P", "reaction_energy": -9.5, "error": 0.7}]}

* * *

{"reactant": "C[C@H]1C[C@H]2COC(F)=C1C2", "reactions_kcal_mol": [{"product": "C=CCC(C)C(=C)C(=O)F", "reaction_energy": -27.3, "error": 0.7}, {"product": "C[C@H]1C[C@@H](C=O)C/C1=C\\F", "reaction_energy": -24.5, "error": 0.7}, {"product": "F[C@@]12C[C@H]3C[C@@H](CO1)C[C@H]32", "reaction_energy": -29.7, "error": 0.7}, {"product": "C=CCC1CC=C(F)OC1", "reaction_energy": -15.2, "error": 0.7}]}

* * *

{"reactant": "NC[C@H]1NC[C@@H]2CC1=CS[SiH2]2", "reactions_kcal_mol": [{"product": "N=CC1C/C(=C/CN)CS[SiH2]1", "reaction_energy": 1.2, "error": 0.8}, {"product": "NC[C@H]1N2C[C@@H]3C[C@]12CS[SiH2]3", "reaction_energy": 7.2, "error": 0.8}, {"product": "C=NC(CN)C1=CS[SiH2]CC1", "reaction_energy": 5.8, "error": 0.8}]}